Isomers by computed energy, kcal/mol (gas phase, electronic energies; best shapes found; machine-learned potential, ±0.6 kcal/mol)

O=CCC(Cl)Cc1cccs1 < Cl[C@@H]1C=CO[C@]2(CC=CS2)C1 < O=CCC(Cl)/C=C1/C=CCS1 < O=C[C@@H]1[C@H](Cl)C[C@]12C=CCS2
0, 13, 15, 25

---

CCCB(O)OC=O ≈ OB1CCCC(O)O1 < CCC(C=O)B(O)O < O=CCCCB(O)O < O/C=C/CCB(O)O < OB(O)[C@@H]1CC[C@H]1O
0, 0, 3, 6, 17, 20

---

C[C@@H]1C[C@H](C)OP1C < CCC(C=O)P(C)C < CC(CC=O)P(C)C < CC(/C=C/O)P(C)C
0, 17, 18, 27

---

NC1=CN(C(O)=S)OC(=O)C1 ≈ NC12CN=C(O1)SOC(=O)C2 < NC12CC(=O)ON(C1)C(=S)O2 < [NH2+]=C1CC(=O)ON(C([O-])=S)C1
0, 0, 3, 18

---

OC1CCCC1(F)F < O=CCCCC(F)F < O/C=C/CCC(F)F
0, 9, 18

---

CCN(CC)C(C)=N < CCNC(C)C(C)=N < C=C(N)C(C)NCC < C=CC(C)(N)NCC < CCN1[C@@H](C)[C@]1(C)N
0, 5, 6, 12, 18